Calculated reactions, lowest barriers found (gas phase, no zero-point energy; ±0.5 kcal/mol)

Reactions of CC[C@@]12OC[C@@H](O1)[C@H]2C
  C/C=C(\CC)OCC=O   barrier 33 kcal/mol; energy change -4 kcal/mol
  C/C=C/COC(=O)CC   barrier 51 kcal/mol; energy change -28 kcal/mol
  CCC1=C(C)C(CO)O1   barrier 59 kcal/mol; energy change 5 kcal/mol